Calculated relative energies of isomers, kJ/mol (gas phase, electronic energies; best shapes found; machine-learned potential)

CNB(C)O  0
CN(C)BO  62 ± 1
C=[N+](C)[BH2-]O  226 ± 1

CC(ON)C(=S)CN  0
C[C@@H](ON)[C@]1(S)CN1  46 ± 2
[CH2-]/[NH+]=C(\S)C(C)ON  112 ± 2

CC(=S)[C@@H](CCl)[C@H](N)O  0
CC(O)(S)/C(=C\N)CCl  7 ± 3
C/C(S)=C(\CCl)C(N)O  15 ± 3
C/C([S-])=C(\CCl)C([NH3+])O  32 ± 3

C#C[C@H]1C[C@H](/C=N\S)C1  0
C#C[C@H]1C[C@H](/C=[NH+]\[S-])C1  16 ± 3
C#CC(C)C/C=C/N=S  32 ± 9
S/N=C\[C@@H]1CC2=C[C@H]2C1  61 ± 3

CC[C@@H]1OCN(C)N[C@H]1C  0
C/C=C/C(C)NN(C)CO  53 ± 3
CCC1OC[NH+](C)N[C-]1C  306 ± 3

N=CC(F)(/C=N/C=O)C(=O)Br  0
N=CC(F)(/C=N\C=O)C(=O)Br  2 ± 4
O=C/N=C/[C@H]1N[C@]1(F)C(=O)Br  24 ± 4
O=CN1N[C@H]2OC(Br)=C(F)[C@H]21  138 ± 4
O=CN1N[C@@H]2[C@H]1[C@@]2(F)C(=O)Br  156 ± 4